Computed reactions, easiest found (gas phase, no zero-point energy; products apart; closed-shell steps only; from a machine-learned potential, ±0.6 kcal/mol)

reaction, reaction energy, barrier (kcal/mol)
C/C=C(/C)S/C(C)=C/C>>C=C[C-](C)/[S+]=C(/C)CC  +34  58
C/C=C(/C)S/C(C)=C/C>>C=C=CC.CCC(C)=S  +34  60